Calculated barriers (gas phase, no zero-point energy; closed-shell steps only)

From C=C(CC=O)CCN

| product | barrier (kJ/mol) |
|---|---|
| C=C(C)CC=O.C=N | 215 ± 2 |
| NCC=C1CC(O)C1 | 253 ± 2 |
| C=CC(=C)CC=O.N | 278 ± 2 |
| C=C(/C=C/O)CCN | 280 ± 2 |
| NCCC1=CCOC1 | 291 ± 2 |
| C=C=CCN.C=CO | 296 ± 2 |
| NC/C=C1\CCOC1 | 326 ± 9 |
| C=C1C[C@H](N)[C@H](O)C1 | 328 ± 2 |

From C=CCC(C)CN

| product | barrier (kJ/mol) |
|---|---|
| C[C@H]1CN[C@H](C)C1 | 225 ± 2 |
| CC1CCCNC1 | 243 ± 2 |
| C=CC.C=CCN | 252 ± 2 |
| C=CCC(=C)C.N | 299 ± 2 |
| C=CCCC.C=N | 436 ± 2 |
| NCC1CCCC1 | 449 ± 2 |

From N[C@H]1C[C@@H]1[C@H](O)CF

| product | barrier (kJ/mol) |
|---|---|
| C[C@@H](C=N)[C@H](O)CF | 264 ± 2 |
| NC/C=C/C(O)CF | 270 ± 2 |
| C=C(O)[C@H]1C[C@@H]1N.F | 291 ± 2 |
| N[C@H]1C[C@@H]1/C=C/F.O | 324 ± 3 |

From NCC(N)CCCl

| product | barrier (kJ/mol) |
|---|---|
| C=CC(N)CN.Cl | 256 ± 2 |
| N.NC/C=C/CCl | 274 ± 2 |
| C[C@H](Cl)[C@@H](N)CN | 285 ± 2 |
| N.NC/C=C\CCl | 290 ± 2 |
| N[C-](C[NH3+])CCCl | 306 ± 2 |
| C=C(N)CCCl.N | 317 ± 2 |
| C=N.NCCCCl | 341 ± 9 |
| CCCl.N=CCN | 360 ± 9 |
| N=C(CN)CCCl.[H][H] | 430 ± 2 |
| N=CC(N)CCCl.[H][H] | 450 ± 2 |
| NC(N)CCCCl | 464 ± 2 |